Isomers by computed energy, kJ/mol (gas phase, electronic energies; best shapes found)

isomer,energy
C[C@H]1[C@@H](C)[C@]12O[C@@H](C)/C2=C\Cl,0
CC1=C(/C(=C/Cl)[C@H](C)O)[C@@H]1C,24 ± 3
C=C1/C(=C(\CCl)[C@H](C)O)[C@@H]1C,29 ± 3

isomer,energy
CC1N(C)[PH]1=S,0
C/C=[N+](\C)P[S-],7 ± 2
C/C=[N+](/C)P[S-],7 ± 2
CC1PSN1C,49 ± 2
CC1[P-]S[NH+]1C,169 ± 2
C/C=[PH+]/S[N-]C,257 ± 9

isomer,energy
C[C@H]1C[C@@](C)(S)CO1,0
C/C(S)=C\OC(C)C,53 ± 2
CC(=S)COC(C)C,58 ± 2
C=C(S)COC(C)C,69 ± 2

isomer,energy
C[C@@]1(ON)S[C@]1(C)CS,0
C[C@](S)(ON)[C@@]1(C)CS1,9 ± 3
C=C(CS)C(C)(S)ON,36 ± 3